Lowest calculated barriers found (gas phase, electronic energies; reactants and products apart; machine-learned potential)

Start: C#CN(SN)SC(C)[SiH3]
1. C=C=NSN.CC([SiH3])=S; activation energy 30.0 ± 0.6 kcal/mol, energy change -3.2 ± 0.6 kcal/mol
2. C=C=NSC(C)[SiH3].N=S; activation energy 33.7 ± 0.6 kcal/mol, energy change 19.0 ± 2.1 kcal/mol
3. CC1[SiH2]C[C]N(SN)S1; activation energy 35.4 ± 0.7 kcal/mol, energy change -15.3 ± 0.7 kcal/mol
4. C#CN([SiH3])SN.CC=S; activation energy 38.2 ± 0.7 kcal/mol, energy change -2.3 ± 0.6 kcal/mol
5. CC=S.NSN=C=C[SiH3]; activation energy 38.4 ± 0.6 kcal/mol, energy change -9.7 ± 0.6 kcal/mol

Start: C=C(OC)O/C(C)=C\C
1. C=C=CC.COC(C)=O; activation energy 51.0 ± 0.4 kcal/mol, energy change 2.4 ± 0.4 kcal/mol
2. C=CC(C)=O.C=COC; activation energy 65.3 ± 0.4 kcal/mol, energy change 8.9 ± 0.4 kcal/mol
3. C#COC.CCC(C)=O; activation energy 66.4 ± 0.4 kcal/mol, energy change 31.7 ± 0.4 kcal/mol
4. C=C1OCC(C)(CC)O1; activation energy 91.1 ± 0.4 kcal/mol, energy change -22.6 ± 0.4 kcal/mol

Start: C=C(C)N=C=C(C=O)N=O
1. CC1=N/C(=C(\C=O)N=O)C1; activation energy 37.2 ± 0.8 kcal/mol, energy change 3.1 ± 0.7 kcal/mol  (ring closure (ring of 4))
2. C#CC.N#CC(C=O)N=O; activation energy 57.2 ± 0.8 kcal/mol, energy change 29.5 ± 0.7 kcal/mol
3. C=C=C.N#CC(C=O)N=O; activation energy 60.1 ± 0.8 kcal/mol, energy change 30.9 ± 0.7 kcal/mol

Start: C[C@@H]1C=CC[C@@H]1Br
1. Br.CC1C=CC=C1; activation energy 49.5 ± 0.5 kcal/mol, energy change 16.9 ± 0.5 kcal/mol  (loss of hydrogen bromide)
2. CC1(Br)C=CCC1; activation energy 53.1 ± 0.5 kcal/mol, energy change -3.8 ± 0.5 kcal/mol
3. C[C@@H]1C=C[C@H](Br)C1; activation energy 62.2 ± 0.5 kcal/mol, energy change -1.8 ± 0.5 kcal/mol
4. Br[C@H]1CC[C@H]2C[C@H]21; activation energy 84.2 ± 0.5 kcal/mol, energy change 4.9 ± 0.5 kcal/mol

Start: C/C(O)=C(\N)Br.OC1C=CC1
1. CC(=O)[C@@](N)(Br)[C@H]1C[C@@H](O)C1; activation energy 20.4 ± 0.8 kcal/mol, energy change -48.4 ± 0.8 kcal/mol  (addition)
2. C=C(O)[C@@](N)(Br)[C@H]1C[C@@H](O)C1; activation energy 29.0 ± 0.8 kcal/mol, energy change -35.7 ± 0.8 kcal/mol  (addition)
3. C[C@@](O)(C(=N)Br)[C@H]1CC[C@H]1O; activation energy 29.0 ± 0.8 kcal/mol, energy change -35.2 ± 0.8 kcal/mol  (addition)
4. C/C(O[C@H]1C[C@@H](O)C1)=C(\N)Br; activation energy 46.6 ± 0.8 kcal/mol, energy change -21.6 ± 0.8 kcal/mol  (addition)

Start: CC/C(NC)=C(\C)CS
1. C=C(C)/C(CC)=N/C.S; activation energy 25.7 ± 0.6 kcal/mol, energy change 13.2 ± 0.6 kcal/mol  (loss of hydrogen sulfide)